Loss of hydrogen sulfide: 6 computed examples (electronic energies, gas phase; products apart; closed-shell steps only; ±3 kJ/mol)

(barrier, reaction energy; kJ/mol)
CC1(S)C=CCC1=O → CC1=CC=CC1=O.S: 209, 89
O[C@@]1(S)CC[C@H]1NS → O=C1CCC1NS.S: 217, 37
CCC(S)(S)CC → C/C=C(/S)CC.S: 250, 76
CO[C@@H](O)[Si@H](C)[C@@H](C)S → C=C[Si@@H](C)[C@H](O)OC.S: 286, 92
NC(CCS)C(=O)COC=S → C=CC(N)C(=O)COC=S.S: 312, 86
C=N/C=C1/CC(S)CS1 → C=N/C=C1/C=CCS1.S: 313, 66